Calculated relative energies of isomers, kJ/mol (gas phase, no zero-point energy; best shapes found; machine-learned potential, ±3 kJ/mol)

C=C(Br)OC(=O)C(=C)C=O  0
CC(=C=C=O)OCC(=O)Br  26
O=CC1=C(OCC(=O)Br)C1  170
O=C(Br)COC1=CC/1=C\O  250
O=CC1=C(O/C=C(/O)Br)C1  255